Easiest computed reactions found for OC1C=CCC1, by partner (electronic energies, gas phase; relative to separate molecules; closed-shell steps only; ±0.5 kcal/mol)

- methyl vinyl ether → CO[C@H](C)O[C@H]1C=CCC1 (barrier 48 kcal/mol, reaction energy -21 kcal/mol)
- hydrogen chloride → O[C@H]1CCC[C@H]1Cl (barrier 30 kcal/mol, reaction energy -19 kcal/mol)
- nitrone → CN1C[C@H]2CC[C@@H](O)[C@H]2O1 (barrier 12 kcal/mol, reaction energy -35 kcal/mol)
- hydrogen fluoride → O[C@H]1CCC[C@H]1F (barrier 40 kcal/mol, reaction energy -14 kcal/mol)
- ethanol → CCO[C@H]1CCC[C@@H]1O (barrier 55 kcal/mol, reaction energy -15 kcal/mol)
- trimethylamine → C[C@H]1CC[C@@H](O)[C@H]1N(C)C (barrier 81 kcal/mol, reaction energy -21 kcal/mol)
- hydroxylamine → ON[C@H]1CC[C@@H](O)C1 (barrier 48 kcal/mol, reaction energy -21 kcal/mol)
- methylenetrimethylphosphorane → CP(C)(C)(C)OC1C=CCC1 (barrier 0 kcal/mol, reaction energy -21 kcal/mol)
- phosphine → O[C@H]1CC[C@@H](P)C1 (barrier 47 kcal/mol, reaction energy -22 kcal/mol)
- ammonia → N[C@H]1CC[C@@H](O)C1 (barrier 53 kcal/mol, reaction energy -14 kcal/mol)
- methylamine → CN[C@H]1CC[C@H](O)C1 (barrier 47 kcal/mol, reaction energy -18 kcal/mol)
- pyridine → O[C@H]1CC[C@H]2[C@@H]3C=C[C@@H](N=C3)[C@H]21 (barrier 32 kcal/mol, reaction energy -7 kcal/mol)
- ozone → O[C@H]1CC[C@H]2OOO[C@@H]12 (barrier 0 kcal/mol, reaction energy -60 kcal/mol)
- formic acid → O=CO[C@H]1CC[C@H](O)C1 (barrier 31 kcal/mol, reaction energy -16 kcal/mol)